Computed reactions and barriers (gas phase, no zero-point energy; reactants and products apart; machine-learned potential)

CP(C)[C:1]#[N:2].C[OH:3] → CP(C)[C:1](=[NH:2])[O:3]C (addition): broken O3–H4; formed C1–O3, N2–H4; Ea = 220 ± 2 kJ/mol   ΔE = -31 ± 2 kJ/mol

C[OH:3].C[P:2](C)[C:1]#N → C[P:2](C)[O:3]C.N#[CH:1] (exchange): broken C1–P2, O3–H4; formed C1–H4, P2–O3; Ea = 253 ± 2 kJ/mol   ΔE = -6 ± 2 kJ/mol

CP(C)[C:1]#[N:2].C[OH:3] → CP(C)/[CH:1]=[N:2]/[O:3]C (addition): broken O3–H4; formed C1–H4, N2–O3; Ea = 343 ± 2 kJ/mol   ΔE = 125 ± 2 kJ/mol

C=C[C:1]1=C[C@H:2]2C[C@]1(N=C)[CH2:3]2 → C=C[C@@:1]12C=[CH:2]C[C@]1(N=C)[CH2:3]2 ([1,3] shift of a group): broken C2–C3; formed C1–C3; Ea = 170 ± 9 kJ/mol   ΔE = -51 ± 3 kJ/mol

C(#[N:1])[OH:2].C=C[C:4](OC)=[CH2:3] → C=C[C:4](OC)([N:1]=C=[O:2])[CH3:3] (addition): broken O2–H5; formed N1–C4, H5–C3; Ea = 27 ± 3 kJ/mol   ΔE = -167 ± 3 kJ/mol

C(#[N:1])[OH:2].C=C(OC)[CH:3]=[CH2:4] → C=C(OC)[CH:3]([N:1]=C=[O:2])[CH3:4] (addition): broken O2–H5; formed N1–C3, H5–C4; Ea = 64 ± 3 kJ/mol   ΔE = -176 ± 3 kJ/mol

C(#[N:1])[OH:2].COC(C=[CH2:4])=[CH2:3] → CO/C(=C\[CH3:4])[CH2:3][N:1]=C=[O:2] (addition): broken O2–H5; formed N1–C3, H5–C4; Ea = 107 ± 3 kJ/mol   ΔE = -153 ± 3 kJ/mol

COC(C=[CH2:4])=[CH2:3].O[C:1]#[N:2] → COC1=C[CH2:4][C:1](O)=[N:2][CH2:3]1 ([4+2] cycloaddition): formed C1–C4, N2–C3; Ea = 115 ± 3 kJ/mol   ΔE = -186 ± 3 kJ/mol

C(#[N:1])[OH:2].C=C[C:4](OC)=[CH2:3] → C=C[CH:4](OC)[CH2:3][N:1]=C=[O:2] (addition): broken O2–H5; formed N1–C3, H5–C4; Ea = 139 ± 3 kJ/mol   ΔE = -142 ± 3 kJ/mol

C=C(OC)[CH:2]=[CH2:3].N#C[OH:1] → C=C(OC)[CH2:2][CH2:3][O:1]C#N (addition): broken O1–H4; formed O1–C3, H4–C2; Ea = 170 ± 3 kJ/mol   ΔE = -67 ± 3 kJ/mol

CN(C)[CH3:3].N#C[C:1]#[CH:2] → CN(C)[CH2:3][C:1](C#N)=[CH2:2] (addition): broken C3–H4; formed C1–C3, C2–H4; Ea = 203 ± 3 kJ/mol   ΔE = -173 ± 2 kJ/mol

C#C[C:1]#[N:2].C[N:3](C)[CH3:4] → C#C/[C:1](=[N:2]/[CH3:4])[N:3](C)C (two become one): broken N3–C4; formed C1–N3, N2–C4; Ea = 303 ± 2 kJ/mol   ΔE = -26 ± 2 kJ/mol

C[N:2](C)[CH3:3].N#CC#[CH:1] → C[NH:2]C.N#CC#[C:1][CH3:3] (exchange): broken C1–H4, N2–C3; formed C1–C3, H4–N2; Ea = 337 ± 3 kJ/mol   ΔE = -47 ± 2 kJ/mol

CC[C:1]#[N:2].C[BH2:3] → CC[CH:1]=[N:2][BH:3]C (addition): broken B3–H4; formed C1–H4, N2–B3; Ea = 19 ± 2 kJ/mol   ΔE = -155 ± 2 kJ/mol

C/[N:3]=[CH:4]\C(=O)O.FC(=S)C(=[S:1])[SH:2] → C[N:3]([S:1]C(C(F)=S)=[S:2])[CH2:4]C(=O)O (addition): broken S2–H5; formed S1–N3, H5–C4; Ea = 58 ± 4 kJ/mol   ΔE = -63 ± 4 kJ/mol

C/N=C\C(=[O:3])[OH:4].FC(=S)[C:1](S)=[S:2] → C/N=C\C([O:3][C:1](S)(C(F)=S)[SH:2])=[O:4] (addition): broken O4–H5; formed C1–O3, S2–H5; Ea = 91 ± 4 kJ/mol   ΔE = -1 ± 4 kJ/mol

FC(=S)[C:1](S)=[S:2].O=C(O)/[CH:4]=N\[CH3:3] → O=C(O)[CH:4](N=[CH2:3])[C:1](S)(C(F)=S)[SH:2] (addition): broken C3–H5; formed C1–C4, S2–H5; Ea = 116 ± 4 kJ/mol   ΔE = -56 ± 4 kJ/mol

C/N=C\[C:3](O)=[O:4].FC(C(S)=[S:2])=[S:1] → C/N=C\[C:3]1(O)[S:1]C(F)=C(S)[S:2][O:4]1 ([4+2] cycloaddition): formed S1–C3, S2–O4; Ea = 128 ± 4 kJ/mol   ΔE = 60 ± 4 kJ/mol